Computed reactant, transition state and product (gas phase, no zero-point energy; from a machine-learned potential, ±3 kJ/mol)

C=C=C1C[C@H](F)[C@]1(C)F → C=C(F)C1=C(C)C(F)C1 ([1,3] shift of a group)

17
reactant, positions in Å
C -2.0 0.3 -2.2
C -1.0 0.2 -1.4
C 0.1 0.1 -0.7
C 1.5 0.6 -0.7
C 1.5 0.4 0.9
F 2.6 -0.1 1.4
C 0.3 -0.6 0.7
C -0.8 -0.6 1.7
F 0.8 -1.9 0.5
H -2.7 1.2 -2.0
H -2.2 -0.4 -3.0
H 1.7 1.6 -1.0
H 2.2 -0.1 -1.1
H 1.2 1.3 1.4
H -1.6 -1.2 1.3
H -0.5 -1.0 2.6
H -1.2 0.4 1.9

17
transition state, 272 kJ/mol above the reactant
C -1.7 -0.6 -2.2
C -0.9 -0.1 -1.3
C -0.1 0.7 -0.5
C 1.4 1.0 -0.6
C 1.5 0.7 0.9
F 2.5 -0.2 1.2
C 0.1 0.1 0.8
C -0.8 -0.4 1.8
F 0.0 -1.6 -0.3
H -2.4 0.1 -2.6
H -1.7 -1.6 -2.4
H 1.7 2.0 -0.9
H 1.9 0.3 -1.2
H 1.5 1.5 1.5
H -1.8 -0.7 1.4
H -0.3 -1.2 2.4
H -1.0 0.4 2.5

17
product, -58 kJ/mol relative to the reactant
C -2.0 -0.6 -1.5
C -0.7 -0.6 -1.5
C 0.2 -0.1 -0.6
C 1.7 0.4 -0.7
C 1.5 0.8 0.8
F 2.5 0.2 1.6
C 0.2 0.1 0.8
C -0.8 -0.1 1.9
F -0.1 -1.0 -2.6
H -2.5 -0.2 -0.6
H -2.6 -1.0 -2.3
H 1.8 1.2 -1.4
H 2.4 -0.4 -0.9
H 1.5 1.9 1.0
H -1.6 -0.7 1.5
H -0.3 -0.5 2.7
H -1.2 0.9 2.2

Bond lengths, start to saddle to product (Å; atoms in order): C7–F9 1.39, 2.07, 3.63; C2–F9 3.33, 2.05, 1.35


C#CC1(C(=O)F)CC([O-])=C=[S+]1 → C#CC1(C(=O)F)CC(=O)C1=S ([1,2] shift of a group)

14
reactant, positions in Å
C 0.0 -2.7 -0.5
C -0.2 -1.5 -0.3
C -0.5 -0.1 -0.1
C -1.9 0.2 0.2
O -2.3 1.1 0.9
F -2.7 -0.5 -0.5
C 0.5 0.6 0.8
C 1.7 1.2 0.0
C 1.3 1.6 -1.4
O 2.8 1.4 0.4
S -0.1 0.8 -1.8
H 0.2 -3.7 -0.7
H 1.0 -0.1 1.5
H 0.0 1.4 1.4

14
transition state, 57 kJ/mol above the reactant
C 0.3 -2.6 -0.4
C -0.1 -1.6 -0.0
C -0.5 -0.3 0.4
C -1.9 0.0 0.4
O -2.4 1.1 0.7
F -2.7 -1.0 -0.1
C 0.5 0.7 0.9
C 1.5 1.1 -0.2
C 1.0 1.8 -1.3
O 2.7 0.7 -0.1
S -0.1 1.5 -2.4
H 0.7 -3.6 -0.7
H 1.0 0.3 1.7
H -0.1 1.6 1.2

14
product, -100 kJ/mol relative to the reactant
C -0.3 -2.7 -0.1
C -0.3 -1.5 -0.1
C -0.3 -0.1 0.0
C -1.7 0.5 0.2
O -2.0 1.4 0.9
F -2.5 -0.1 -0.7
C 0.7 0.5 1.0
C 1.4 1.2 -0.2
C 0.5 0.6 -1.2
O 2.4 2.0 -0.3
S 0.3 0.6 -2.7
H -0.3 -3.8 -0.2
H 1.4 -0.2 1.5
H 0.3 1.2 1.7

Bond lengths, start to saddle to product (Å; atoms in order): C3–S11 1.99, 3.37, 2.92; C3–C9 2.77, 3.11, 1.57


COC(C)=C=C1CN1 → C=[NH+][C-]=C=C(C)OC (ring opening)

17
reactant, positions in Å
C 1.5 1.5 -1.0
O 0.2 1.5 -1.4
C -0.6 0.6 -0.8
C -2.0 0.7 -1.3
C -0.2 -0.3 0.1
C 0.2 -1.1 1.0
C 0.4 -1.6 2.4
N 0.8 -2.4 1.2
H 1.6 1.7 0.1
H 2.0 0.5 -1.2
H 2.0 2.3 -1.5
H -2.1 0.6 -2.4
H -2.4 1.7 -1.0
H -2.7 -0.1 -0.8
H 1.2 -1.2 3.0
H -0.5 -1.8 2.9
H 0.1 -3.1 1.0

17
transition state, 165 kJ/mol above the reactant
C 1.3 1.6 -0.8
O 0.0 1.6 -1.4
C -0.7 0.5 -0.9
C -2.1 0.6 -1.5
C -0.3 -0.4 -0.1
C 0.1 -1.3 0.7
C 0.7 -1.7 2.7
N 0.5 -2.3 1.4
H 1.3 1.7 0.3
H 1.9 0.7 -1.1
H 1.8 2.5 -1.3
H -2.0 0.5 -2.6
H -2.6 1.5 -1.3
H -2.7 -0.2 -1.2
H 1.7 -1.7 3.1
H -0.1 -1.3 3.2
H 0.4 -3.3 1.2

17
product, +97 kJ/mol relative to the reactant
C 0.9 1.9 -0.5
O -0.4 1.7 -1.1
C -0.9 0.4 -1.0
C -2.2 0.3 -1.7
C -0.3 -0.5 -0.3
C 0.4 -1.5 0.2
C 1.4 -1.6 2.4
N 0.6 -2.1 1.4
H 0.8 1.7 0.6
H 1.6 1.3 -0.9
H 1.1 3.0 -0.6
H -2.1 0.5 -2.7
H -2.9 1.0 -1.3
H -2.6 -0.7 -1.5
H 1.7 -2.4 3.2
H 1.9 -0.7 2.3
H 0.2 -3.0 1.6

Changing bonds at start, saddle and product (Å; atoms numbered as listed): C6–C7 1.45, 2.08, 2.42